Computed barriers for different R in [R]C(C)=C=O with 1,3-butadiene ([4+2] cycloaddition) (electronic energies, gas phase; relative to separate molecules; lowest routes found; machine-learned potential)

R = amino: C=CC=C.CC(N)=C=O → CC1(N)CC=CCC1=O

| R | barrier (eV) | reaction energy (eV) |
|---|---|---|
| amino | 0.85 ± 0.03 | -2.34 ± 0.03 |
| bromo | 1.16 ± 0.09 | -2.42 ± 0.03 |
| acetyl | 1.25 ± 0.02 | -1.74 ± 0.02 |
| allyl | 1.30 ± 0.02 | -2.14 ± 0.02 |
| phenyl | 1.31 ± 0.02 | -1.99 ± 0.02 |
| trifluoromethyl | 1.32 ± 0.04 | -2.08 ± 0.04 |
| H | 1.36 ± 0.01 | -2.12 ± 0.01 |